Computed reactant, transition state and product (gas phase, electronic energies; ±2 kcal/mol)

CC(C)C1=CC(N)=C=C1 → CC(C)C1=CC(=N)C=C1 ([1,3] hydrogen shift)

Start (Å)
C -1.04 1.50 1.42
C 0.25 1.24 0.63
C 0.40 2.21 -0.53
C 0.30 -0.19 0.22
C 0.26 -0.71 -1.02
C 0.31 -2.16 -0.79
N 0.29 -3.06 -1.73
C 0.38 -2.57 0.63
C 0.37 -1.34 1.21
H -1.16 0.79 2.24
H -1.03 2.51 1.83
H -1.90 1.40 0.75
H 1.09 1.38 1.33
H 0.41 3.24 -0.16
H 1.31 2.04 -1.08
H -0.45 2.12 -1.21
H 0.21 -0.20 -1.97
H 0.32 -4.02 -1.43
H 0.24 -2.83 -2.71
H 0.42 -1.14 2.27

Saddle point (Å), 18.9 kcal/mol above the start
C -1.03 1.45 1.42
C 0.26 1.22 0.63
C 0.41 2.25 -0.48
C 0.29 -0.19 0.14
C 0.25 -0.62 -1.15
C 0.28 -2.06 -1.03
N 0.28 -3.14 -1.73
C 0.35 -2.53 0.38
C 0.36 -1.37 1.08
H -1.14 0.73 2.23
H -1.03 2.45 1.86
H -1.90 1.36 0.77
H 1.10 1.32 1.33
H 0.42 3.25 -0.06
H 1.32 2.10 -1.05
H -0.44 2.19 -1.17
H 0.20 -0.03 -2.05
H 0.34 -3.75 -0.63
H 0.24 -3.18 -2.75
H 0.41 -1.24 2.15

Product (Å), -58.7 kcal/mol from the start
C -1.03 1.42 1.39
C 0.26 1.17 0.59
C 0.40 2.19 -0.53
C 0.29 -0.24 0.10
C 0.25 -0.70 -1.16
C 0.29 -2.18 -1.11
N 0.27 -3.04 -2.06
C 0.36 -2.54 0.32
C 0.36 -1.40 1.03
H -1.14 0.70 2.20
H -1.02 2.42 1.82
H -1.90 1.33 0.73
H 1.10 1.30 1.28
H 0.41 3.20 -0.14
H 1.31 2.03 -1.10
H -0.44 2.11 -1.22
H 0.21 -0.13 -2.08
H 0.40 -3.56 0.68
H 0.22 -2.56 -2.96
H 0.40 -1.31 2.10

Changing bonds at start, saddle and product (Å; atoms numbered as listed): N7–H18 1.01, 1.26, 2.79; C8–H18 2.51, 1.59, 1.08